Calculated barriers (electronic energies, gas phase; relative to separate molecules)

reaction, barrier (kcal/mol)
[CH3][Mg-]([Cl])[Cl+]C=[N+]=[N-] -> [Cl][Mg-]1[CH2]NN=C[Cl+]1 | 42.1 ± 0.5
NN(P)C1=COO1 -> NN(P)C(=O)C=O | 10.5 ± 2.1
NN(P)C1=COO1 -> NN(P)C=O.[C-]#[O+] | 55.8 ± 0.5
CC(Cl)=C=N.OCN=C=S -> CC(Cl)(C#N)C(=S)NCO | 17.6 ± 0.7
ClC#CC1=NC=CC1 -> ClC#CC1=CCC=N1 | 29.7 ± 0.6
ClC#CC1=NC=CC1 -> ClC#CC1C=CC=N1 | 30.0 ± 0.6
ClC#CC1=NC=CC1 -> C=C/C=N\C1=C=C1Cl | 85.3 ± 0.6